Computed reactions and their energies (gas phase, no zero-point energy; products apart; closed-shell steps only; machine-learned potential)

From CCC(N)=C=CON
- C#CC(N)CC.N=O: reaction energy +1.30 ± 0.09 eV


From CCCC(C)C=N
- C/C=C\N.C=CC: reaction energy +1.11 ± 0.02 eV
- CCC/C(C)=C\N: reaction energy +0.03 ± 0.02 eV
- C=CCCC.C=N: reaction energy +1.30 ± 0.02 eV
- C[C@H]1CCC[C@@H]1N: reaction energy -0.44 ± 0.02 eV
- C#N.CCCCC: reaction energy +0.41 ± 0.02 eV


From CB(C)C(Cl)(Cl)CCl
- CB(Cl)C(C)(Cl)CCl: reaction energy -1.27 ± 0.02 eV
- C=C(Cl)Cl.CB(C)Cl: reaction energy -0.07 ± 0.02 eV
- CB(C)/C(Cl)=C\Cl.Cl: reaction energy +0.72 ± 0.02 eV
- C=C(Cl)B(C)C.ClCl: reaction energy +1.78 ± 0.02 eV
- CB(C)CC(Cl)(Cl)Cl: reaction energy +0.25 ± 0.02 eV


From NCC(=S)C#CC1CC1
- SC1(C#CC2CC2)CN1: reaction energy +0.78 ± 0.03 eV
- C=N.S=C=C=CC1CC1: reaction energy +1.04 ± 0.03 eV
- NCC1=C=C=CCCS1: reaction energy +0.26 ± 0.03 eV
- C/C=C/C#CC(=S)CN: reaction energy -0.43 ± 0.03 eV
- S=C1CN/C1=C/C1CC1: reaction energy -0.29 ± 0.03 eV
- C1NC(C2CC2)C2=C1S2: reaction energy +1.47 ± 0.03 eV


From C=N[C@H]1[C@H](C)C[C@H]1N
- C/N=C\C(C)CC=N: reaction energy -0.20 ± 0.02 eV
- C/N=C/C(C)CC=N: reaction energy -0.39 ± 0.02 eV


From NOC1C(=O)[SiH2]C1=C=O
- O=C=C1[SiH2]NOC1C=O: reaction energy -1.02 ± 0.03 eV
- O=C1NO[C@@H]2C(=O)[SiH2][C@@H]12: reaction energy +0.11 ± 0.03 eV


From CON([C@H](C)O)[C@@H]1CCO1
- CON([C]CCO)C(C)O: reaction energy +1.11 ± 0.03 eV
- C=C.CON(C=O)C(C)O: reaction energy -0.06 ± 0.03 eV
- CON(CCC=O)C(C)O: reaction energy -0.53 ± 0.03 eV


From O=C1N2CC12C(F)=S
- C=C(N=C=O)C(F)=S: reaction energy -2.22 ± 0.02 eV
- C=NC(=C=O)C(F)=S: reaction energy -1.00 ± 0.02 eV
- C=NC(=O)C1=C(F)S1: reaction energy +0.61 ± 0.02 eV
- O=C=C1CN1C(F)=S: reaction energy +0.26 ± 0.02 eV
- O=C1N=C/C1=C(/F)S: reaction energy -0.68 ± 0.02 eV


From C=C(O)C(=O)C(C)C
- CC(C)C1(O)CC1=O: reaction energy +1.49 ± 0.01 eV
- CC(=O)C(=O)C(C)C: reaction energy -0.18 ± 0.01 eV
- C=C(O)C(O)=C(C)C: reaction energy +0.64 ± 0.01 eV
- C=CC.CC(O)=C=O: reaction energy +2.09 ± 0.01 eV
- C#CC(=O)C(C)C.O: reaction energy +1.62 ± 0.01 eV


From N[C@H]1C[C@@]2(N)CS[C@@H]12
- C=C(N)CC(N)C=S: reaction energy -0.14 ± 0.02 eV
- C[C@@]1(N)CS[C@H]1C=N: reaction energy -0.32 ± 0.02 eV
- C[C@H](N)[C@@H]1SCC1=N: reaction energy -0.40 ± 0.02 eV


From CSC(=N)CC(C)N
- C=C(N)SC.CC=N: reaction energy +1.14 ± 0.02 eV
- CS/C(N)=C/C(C)N: reaction energy +0.24 ± 0.02 eV
- CC(N)CC#N.CS: reaction energy +0.38 ± 0.02 eV
- CS[C@]1(N)C[C@@H](C)N1: reaction energy +0.49 ± 0.02 eV
- CC(N)C=C=N.CS: reaction energy +1.59 ± 0.02 eV
- C.CSC(=N)CC=N: reaction energy +0.74 ± 0.02 eV
- CC=N.CSC(C)=N: reaction energy +0.77 ± 0.02 eV


From OCC1CC(=S)C1
- C=C(S)/C=C/CO: reaction energy -0.11 ± 0.02 eV
- OCC1C=C(S)C1: reaction energy +0.26 ± 0.02 eV
- CC1COC(=S)C1: reaction energy -1.18 ± 0.02 eV
- C=C1CC(=S)C1.O: reaction energy +0.58 ± 0.02 eV